Substituent effects on [R]C=O with imidazole (addition), calculated (gas phase, no zero-point energy; relative to separate molecules; closed-shell steps only; lowest routes found; ±0.7 kcal/mol)

R = 2-thienyl: O=Cc1cccs1.c1c[nH]cn1 → O=C(c1cccs1)C1N=CCN1

| R | barrier relative to R = H (kcal/mol) | reaction energy (kcal/mol) |
|---|---|---|
| H | 0.0 | -1.7 |
| carboxy | 0.3 | 1.3 |
| oxiranyl | 0.6 | 0.4 |
| fluoro | 0.8 | 1.7 |
| 2-thienyl | 1.2 | -0.7 |
| hydroxymethyl | 1.4 | -1.2 |
| isopropyl | 1.5 | -1.2 |
| ethynyl | 2.4 | -0.7 |
| methylthio | 2.9 | 0.5 |
| ethyl | 7.2 | -1.7 |
(R = H: 49.7 kcal/mol)